Loss of hydrogen chloride, calculated reaction energy and barrier (gas phase, electronic energies; products apart; closed-shell steps only; ±0.02 eV)

(reaction energy, barrier; eV)
CCC#CC(N)Cl>>CCC#CC=N.Cl  0.60  0.98
CC1(Cl)CCCC=N1>>CC1=NC=CCC1.Cl  0.67  1.56
CC[C@@H](O)[C@H](C)CCCl>>C=C[C@@H](C)[C@H](O)CC.Cl  0.79  2.74
C#CC(Cl)(OC)C(C)C>>C#CC(OC)=C(C)C.Cl  0.61  1.57
C[C@@H]1OC[C@]1(O)Cl>>CC1OCC1=O.Cl  0.35  1.68
CCCC(Cl)(Br)C(C)C>>CC/C=C(/Br)C(C)C.Cl  0.75  2.49
CC(Br)C(C)(C)Cl>>CC(C)=C(C)Br.Cl  0.88  2.39
COC(C)(F)CC(=O)Cl>>COC(C)(F)C=C=O.Cl  1.15  1.95
C=C=C(C)C(P)Cl>>C#C/C(C)=C\P.Cl  0.62  2.10
C=CCC(C)(Cl)CC>>C=C/C=C(\C)CC.Cl  0.71  2.13